Isomers by computed energy, eV (gas phase, electronic energies; best shapes found; ±0.018 eV)

C=C(C=S)CC  0.00
CCC(C)=C=S  0.17
C=C=C(S)CC  0.75
CCC1=C(S)C1  1.41

B/C(=C/C1CS1)NC  0.00
BC(/C=C\CS)=N\C  0.28
BC(=C=CCS)NC  0.62